Computed reactions and their energies (electronic energies, gas phase; products apart; machine-learned potential, ±0.6 kcal/mol)

reactant: CC1=C(C)SC(O)C1
product: CC(=S)C(C)CC=O
reaction energy: +9.3 kcal/mol

reactant: CC1=C(C)SC(O)C1
product: C/C(S)=C(\C)CC=O
reaction energy: +13.1 kcal/mol

reactant: CC1=C(C)SC(O)C1
product: CC(=S)[C@]1(C)C[C@H]1O
reaction energy: +25.3 kcal/mol

reactant: CC1=C(C)SC(O)C1
product: Cc1ccsc1C.O
reaction energy: -3.6 kcal/mol

reactant: CC1=C(C)SC(O)C1
product: CC(C)=C(C)SC=O
reaction energy: +7.8 kcal/mol

reactant: CC1=C(C)SC(O)C1
product: CC(=S)/C(C)=C\CO
reaction energy: +20.5 kcal/mol